Computed reactions, easiest found (gas phase, electronic energies; reactants and products apart; closed-shell steps only; machine-learned potential)

CSC(N)C=S.NOC(=O)SN
→ CS/C(N)=C/SOC(ON)SN: ΔE = 0.61 ± 0.04 eV   barrier 1.89 ± 0.04 eV  (addition)
→ CSC(C=S)NC(=O)ON.NS: ΔE = -0.13 ± 0.04 eV   barrier 1.92 ± 0.04 eV
→ CSC(S)C=N.NOC(=O)SN: ΔE = -0.06 ± 0.04 eV   barrier 2.26 ± 0.04 eV

CN1OC(=O)CNC1F
→ CN1C=NCC(=O)O1.F: ΔE = 0.41 ± 0.03 eV   barrier 1.40 ± 0.03 eV  (loss of hydrogen fluoride)
→ C/N=C\F.C=N.O=C=O: ΔE = -0.73 ± 0.03 eV   barrier 2.06 ± 0.09 eV
→ C=NC(F)NCC(=O)O: ΔE = -1.30 ± 0.03 eV   barrier 2.12 ± 0.03 eV
→ CNC1(F)NCC(=O)O1: ΔE = -1.96 ± 0.03 eV   barrier 2.50 ± 0.03 eV
→ C/N=C(\F)NCC(=O)O: ΔE = -1.83 ± 0.03 eV   barrier 3.16 ± 0.09 eV
→ CN1OC(O)=CNC1F: ΔE = 0.96 ± 0.03 eV   barrier 3.46 ± 0.03 eV  ([1,3] hydrogen shift)

BC1=NC(CN)OC1=O
→ O=C1OC2C[NH2+][BH2-]C1=N2: ΔE = 0.55 ± 0.03 eV   barrier 0.59 ± 0.03 eV  (ring closure (ring of 6))
→ Bc1[nH+]c(CN)oc1[O-]: ΔE = -0.44 ± 0.03 eV   barrier 1.91 ± 0.03 eV  ([1,2] hydrogen shift)
→ BC(=C=O)/N=C(\O)CN: ΔE = 0.49 ± 0.03 eV   barrier 3.16 ± 0.03 eV
→ BC1=N[C@H]2CN[C@]1(O)O2: ΔE = 0.92 ± 0.03 eV   barrier 3.37 ± 0.03 eV

C#COC(=C=C)C1NO1
→ O=C=CCC#CC1NO1: ΔE = -1.84 ± 0.03 eV   barrier 0.88 ± 0.03 eV  ([3,3] sigmatropic shift)
→ C#COC(=C=C)/C=[NH+]/[O-]: ΔE = -0.43 ± 0.03 eV   barrier 1.60 ± 0.09 eV  (ring opening)
→ C#COC(=C=C)C(N)=O: ΔE = -3.07 ± 0.03 eV   barrier 1.79 ± 0.09 eV
→ C#COC#CCNC=O: ΔE = -2.10 ± 0.03 eV   barrier 1.87 ± 0.03 eV

C=NC(=S)Cl.O=N[C@H]1[C@@H]2O[C@H]12
→ ClC1=NCN([C@@H]2[C@H]3O[C@H]32)OS1: ΔE = -1.19 ± 0.03 eV   barrier 0.24 ± 0.03 eV  ([4+2] cycloaddition)
→ O=N[C@H]1[C@@H]2O[C@]12C/N=C(\S)Cl: ΔE = -1.14 ± 0.03 eV   barrier 1.12 ± 0.04 eV  (addition)
→ C=N[C-](Cl)[S+]1OC2C(N=O)C21: ΔE = -0.59 ± 0.03 eV   barrier 1.50 ± 0.09 eV
→ O=N[C@]1(C/N=C(\S)Cl)[C@H]2O[C@H]21: ΔE = -1.10 ± 0.03 eV   barrier 1.59 ± 0.04 eV  (addition)

CC(C)=C1CN=NC(=O)C1
→ CC(C)=C1C=[NH+]N=C([O-])C1: ΔE = -0.30 ± 0.03 eV   barrier 2.09 ± 0.03 eV  ([1,2] hydrogen shift)
→ CC(C)=C1C=C([O-])[NH+]=NC1: ΔE = 0.67 ± 0.09 eV   barrier 2.90 ± 0.03 eV  (hydrogen shift)
→ CC(C)=C1C=NN=C(O)C1: ΔE = -0.52 ± 0.03 eV   barrier 2.99 ± 0.03 eV  ([1,5] hydrogen shift)